Computed reactions, easiest found (electronic energies, gas phase; ±0.5 kcal/mol)

**COC[O+]1CC1c1ccccc1**
- COCOC[CH+]c1ccccc1: barrier 2.8 kcal/mol   ΔE -5.6 kcal/mol  (ring opening)